Lowest calculated barriers found (gas phase, no zero-point energy; products apart; closed-shell steps only; machine-learned potential)

{
  "reactant": "C=C(Cl)C(C)CCl",
  "reactions_kcal_mol": [
    {
      "product": "C=C(C)C(=C)Cl.Cl",
      "barrier": 62.4,
      "reaction_energy": 14.9,
      "error": 0.5,
      "type": "loss of hydrogen chloride"
    },
    {
      "product": "C#CC(C)CCl.Cl",
      "barrier": 72.5,
      "reaction_energy": 31.2,
      "error": 0.5,
      "type": "loss of hydrogen chloride"
    },
    {
      "product": "C=C=C(C)CCl.Cl",
      "barrier": 72.6,
      "reaction_energy": 29.2,
      "error": 0.5,
      "type": "loss of hydrogen chloride"
    },
    {
      "product": "C=C(Cl)CC(C)Cl",
      "barrier": 73.2,
      "reaction_energy": -1.9,
      "error": 0.5
    },
    {
      "product": "C[C@@H]1C[C@@]1(Cl)CCl",
      "barrier": 74.3,
      "reaction_energy": 7.7,
      "error": 0.5
    },
    {
      "product": "C=C(CCl)C(C)Cl",
      "barrier": 94.0,
      "reaction_energy": -0.4,
      "error": 0.5
    }
  ]
}

{
  "reactant": "CC1(N=O)SCCCS1",
  "reactions_kcal_mol": [
    {
      "product": "C/C(=N/O)SCCC=S",
      "barrier": 35.8,
      "reaction_energy": 3.3,
      "error": 0.7
    },
    {
      "product": "CC12SCC(CS1)[NH+]2[O-]",
      "barrier": 42.1,
      "reaction_energy": 3.8,
      "error": 0.6
    },
    {
      "product": "C=C1SCCCS1.N=O",
      "barrier": 51.0,
      "reaction_energy": 30.1,
      "error": 2.1
    },
    {
      "product": "CC1([S-])SCCC[N+]1=O",
      "barrier": 52.2,
      "reaction_energy": 16.6,
      "error": 0.6,
      "type": "[1,3] shift of a group"
    },
    {
      "product": "C[C@@H]1CS[C@](C)(N=O)S1",
      "barrier": 88.8,
      "reaction_energy": -1.5,
      "error": 0.6
    }
  ]
}